Calculated reaction energies (gas phase, electronic energies; reactants and products apart; closed-shell steps only; ±0.6 kcal/mol)

# C=CC(C)(CN)CCO

| product | reaction energy (kcal/mol) |
|---|---|
| C/C=C(/C)CCO.C=N | 20.8 |
| C[C@H]1OCC[C@]1(C)CN | -10.8 |
| C[C@H]1[C@@H](O)C[C@]1(C)CN | 1.0 |
| C=CC(C)(C=C)CN.O | 14.2 |
| C[C@H]1NC[C@@]1(C)CCO | 7.9 |
| C[C@H]1NC[C@]1(C)CCO | 7.5 |
| C=CC(C)CCO.C=N | 24.6 |

# CC1(N)CNC(=O)OC1

| product | reaction energy (kcal/mol) |
|---|---|
| CC1(N)CN=C(O)OC1 | 12.7 |
| CC1=CNC(=O)OC1.N | 14.2 |
| CC(N)(CO)CN=C=O | 13.7 |
| C[C@]12CN[C@](O)(N1)OC2 | 20.0 |
| CC(N)(C=O)CNC=O | 11.9 |
| CC(N)(C=N)COC=O | 21.5 |
| CNC(=O)OCC(C)=N | 8.2 |

# C=C(C)C[C@H](O)[C@](C)(N)F

| product | reaction energy (kcal/mol) |
|---|---|
| C=C(C)C.CC(N)(F)C=O | 18.5 |
| C=C(C)CC(O)C(C)=N.F | 15.5 |
| CC1(C)C[C@@H]([C@](C)(N)F)O1 | 4.9 |
| C[C@H]1CO[C@H]([C@](C)(N)F)C1 | -4.2 |

# OC/C=C/NO

| product | reaction energy (kcal/mol) |
|---|---|
| N=CC(O)CO | -40.7 |
| OC[C@H]1N[C@@H]1O | -25.1 |
| OCCC1NO1 | 4.7 |

# CC(=O)C(S)Cl.NNOC1CC1

| product | reaction energy (kcal/mol) |
|---|---|
| CC(=O)N(N)OC1CC1.SCCl | -7.9 |

# O=CC1NCS1.O[SiH2]C(O)O

| product | reaction energy (kcal/mol) |
|---|---|
| OC(O)[SiH2]O[C@H](O)[C@@H]1NCS1 | -11.9 |
| OC(O)[Si@H](O)[C@@H](O)[C@H]1NCS1 | -21.0 |

# C=C(C)CC(Cl)(NC)B(C)O

| product | reaction energy (kcal/mol) |
|---|---|
| C/N=C(/CC(C)(C)Cl)B(C)O | -1.3 |
| C/[NH+]=C(\Cl)B(C)[O-].C=C(C)C | 37.8 |
| CN[C@]1(Cl)C[C@H](C)COB1C | -8.5 |

# C[BH-](C)[SH+]CO

| product | reaction energy (kcal/mol) |
|---|---|
| CB(C)SCO.[H][H] | -8.1 |
| C.CBSCO | -13.8 |
| C=[S+][BH-](C)C.O | 15.7 |
| CB(C)S.CO | -21.0 |
| CBS.CCO | -13.1 |

# C=NC(C)(S)Br.FC1CC1=S

| product | reaction energy (kcal/mol) |
|---|---|
| CN(SC1=C[C@H]1F)[C@](C)(S)Br | -8.3 |
| C=N[C@](C)(Br)SC(=S)[C@H](C)F | -48.2 |

# BCOCOCS

| product | reaction energy (kcal/mol) |
|---|---|
| BCOCO.C=S | 20.0 |
| COC1[BH2-][O+]1CS | 1.2 |
| BCOC.O=CS | 7.1 |
| BCOCOC=S.[H][H] | 24.9 |
| B=C.OCOCS | 26.2 |

# C1=C2CSCCC2O1

| product | reaction energy (kcal/mol) |
|---|---|
| O=CC1=CCCSC1 | -30.2 |
| C=C1COC1CC=S | 15.7 |
| C#CCSCCC=O | 10.6 |

# S/C=C/NC1=C=NCCO1

| product | reaction energy (kcal/mol) |
|---|---|
| S/C=C/N=C1/C=NCCO1 | -50.9 |
| C=C.N#CC(=O)N/C=C/S | -41.4 |